Calculated reaction energies (gas phase, electronic energies; reactants and products apart; closed-shell steps only; machine-learned potential)

Reactions of C=C(C(C)OCC)N(C)C
→ C/C=C(/C)N(C)C.CC=O: ΔE 8.1 ± 0.7 kcal/mol  (loss of acetaldehyde)
→ C=C.C=C(C(C)O)N(C)C: ΔE 18.0 ± 0.7 kcal/mol  (loss of ethylene)
→ CCOC(C)/C(CC)=N\C: ΔE -8.0 ± 0.7 kcal/mol  ([1,3] shift of a group)
→ CCO[C@H]1CC[C@H]1N(C)C: ΔE 10.8 ± 0.7 kcal/mol


Reactions of C#CC(N)=C=C=O
→ C#CC(=N)C=C=O: ΔE -8.1 ± 0.5 kcal/mol  ([1,3] hydrogen shift)
→ NC1=C=CC1=C=O: ΔE 45.4 ± 0.5 kcal/mol  (ring closure (ring of 4))
→ C=C1C(=N)C1=C=O: ΔE 12.9 ± 0.5 kcal/mol
→ C#C.N=C=C=C=O: ΔE 21.9 ± 0.5 kcal/mol  (loss of acetylene)


Reactions of C=COC#CN=C(C)C
→ CC(C)=NC1=[C-][O+]=CC1: ΔE 17.9 ± 0.6 kcal/mol  (ring closure (ring of 5))
→ C#C.CC(C)=NC=C=O: ΔE 1.6 ± 0.7 kcal/mol  (loss of acetylene)
→ C=COC=C=NC(=C)C: ΔE -7.3 ± 0.6 kcal/mol  ([1,5] hydrogen shift)
→ C=CC([O-])=C=[N+]=C(C)C: ΔE -19.2 ± 0.6 kcal/mol  ([1,2] shift of a group)
→ CC1(C)CC=[O+][C-]=C=N1: ΔE 42.3 ± 0.7 kcal/mol  (ring closure (ring of 7))
→ C[C-](C)[N+]#CC1C=CO1: ΔE 11.1 ± 0.6 kcal/mol
→ C=COC#CNC(=C)C: ΔE 6.9 ± 0.6 kcal/mol  ([1,3] hydrogen shift)


Reactions of C=C(O)C(=[SH+])O[BH2-]C1=NC1C
→ CC(=O)C(=[SH+])O[BH2-]C1=NC1C: ΔE -7.8 ± 0.8 kcal/mol  ([1,3] hydrogen shift)


Reactions of C=C(N)C1CC(C(N)N)=N1
→ CC(=N)C1CC(C(N)N)=N1: ΔE -3.4 ± 0.7 kcal/mol  ([1,3] hydrogen shift)
→ C=C(N)C1=N/C(=C\N)C1.N: ΔE 10.0 ± 0.7 kcal/mol  (loss of ammonia)
→ C=C1NC(C(N)N)=NC1C: ΔE -29.4 ± 0.7 kcal/mol
→ N=CN.[C-]#[N+]C(C)C(=C)N: ΔE 7.3 ± 0.7 kcal/mol


Reactions of C=C(N)SC=N.CCC(C)CN
→ CC[C@H](C)CN[C@](C)(N)SC=N: ΔE -22.4 ± 0.8 kcal/mol  (addition)


Reactions of O=C(CBr)NCO
→ C=O.N=C(O)CBr: ΔE 31.4 ± 0.5 kcal/mol  (loss of formaldehyde)
→ OC/N=C(/O)CBr: ΔE 17.2 ± 0.5 kcal/mol  ([1,3] hydrogen shift)
→ C=NC(=O)CBr.O: ΔE 27.1 ± 0.5 kcal/mol  (loss of water)
→ C=O.NC(=O)CBr: ΔE 19.3 ± 0.5 kcal/mol  (loss of formaldehyde)
→ OC1(CBr)NCO1: ΔE 28.1 ± 0.5 kcal/mol
→ C=N.O=C(O)CBr: ΔE 23.3 ± 0.5 kcal/mol


Reactions of C#CC(C)(N)C#CCC(C)=N
→ C#CC(C)(N)C=C=C.CC#N: ΔE 5.0 ± 0.8 kcal/mol
→ C#C[C@](C)(N)[C@@H]1C=CC(C)=N1: ΔE -34.9 ± 0.8 kcal/mol
→ C#CC(C)(N)C=C=C.C=C=N: ΔE 32.9 ± 0.8 kcal/mol
→ C=C1NC1(C)C#CCC(C)=N: ΔE 2.2 ± 0.8 kcal/mol
→ C#CC(C)(N)C#CC.CC#N: ΔE 5.0 ± 0.8 kcal/mol


Reactions of CBOC1(C)COC1=N
→ CB1N[C@H]2OC[C@]2(C)O1: ΔE 9.8 ± 0.6 kcal/mol
→ C=C(C)OBC.N=C=O: ΔE -8.4 ± 0.6 kcal/mol  (retro-[2+2] cycloaddition)
→ CB1OC(=N)C(C)(C)O1: ΔE -70.6 ± 0.6 kcal/mol
→ CBOC(C)(C#N)CO: ΔE -11.7 ± 0.6 kcal/mol
→ C=O.CBOC(C)=C=N: ΔE 38.6 ± 0.6 kcal/mol  (retro-[2+2] cycloaddition)
→ CBOC(C)COC#N: ΔE 1.9 ± 0.6 kcal/mol


Reactions of O=C1CCC1SCCl
→ OC1=CCC1.S=CCl: ΔE 36.4 ± 0.6 kcal/mol
→ C=C.O=C=CSCCl: ΔE 28.3 ± 0.6 kcal/mol  (retro-[2+2] cycloaddition)
→ C=C=O.C=CSCCl: ΔE 26.2 ± 0.6 kcal/mol  (retro-[2+2] cycloaddition)
→ O=CC1(SCCl)CC1: ΔE 5.3 ± 0.6 kcal/mol
→ OC1=C(SCCl)CC1: ΔE 10.7 ± 0.6 kcal/mol
→ OC1=CCC1SCCl: ΔE 14.1 ± 0.6 kcal/mol
→ C=S.O=C1CCC1Cl: ΔE 27.1 ± 0.6 kcal/mol
→ O=C=CCCSCCl: ΔE 2.9 ± 0.6 kcal/mol


Reactions of CC(F)/N=C\Cl.CC(N)SCP
→ C[C@H](F)/N=C\N[C@@H](C)SCP.Cl: ΔE -2.0 ± 0.8 kcal/mol
→ C=NC(C)F.C[C@H](N)S[C@H](P)Cl: ΔE 4.8 ± 0.8 kcal/mol
→ C=NC(C)F.CC(N)SCPCl: ΔE -13.8 ± 0.8 kcal/mol


Reactions of O=CCC=C(O)O
→ O=C(O)[C@H]1C[C@H]1O: ΔE -8.3 ± 0.3 kcal/mol
→ O=CCCC(=O)O: ΔE -24.0 ± 0.3 kcal/mol  ([1,3] hydrogen shift)
→ C=CC(=O)O.C=O: ΔE 8.6 ± 0.3 kcal/mol  (loss of formaldehyde)
→ O/C=C/C=C(O)O: ΔE 7.8 ± 0.3 kcal/mol  ([1,3] hydrogen shift)